Loss of ethylene: 12 computed examples (gas phase, no zero-point energy; products apart; closed-shell steps only)

barrier, reaction energy in kcal/mol
CCOC#C[C@H](C=N)[C@H](C)N>>C=C.C[C@H](N)[C@@H](C=N)C=C=O  36.7 ± 0.8  -10.3 ± 0.8
C=CC(/C=C(\O)S)CO>>C=C.O=C(S)/C=C/CO  51.6 ± 0.7  +8.2 ± 0.6
C#C[C@H](Br)C#C[C@H](C)CC>>C#CC(Br)C=C=CC.C=C  57.7 ± 0.8  +24.1 ± 0.7
CCC1(SC)CC=C1C>>C=C.CSC1=C(C)CC1  60.4 ± 0.6  +26.6 ± 0.6
CCCC#CC(O)CCC>>C=C.C=C=CC(O)CCC  61.1 ± 0.5  +27.7 ± 0.4
CCC/C(O)=C(\C)Cl>>C=C.C=C(O)C(C)Cl  66.2 ± 0.6  +29.5 ± 0.6
CCN1CN[C@H](C)[C@@]1(C)[SiH3]>>C=C.C[C@H]1NCN[C@]1(C)[SiH3]  69.5 ± 0.7  +20.8 ± 0.7
CCOC(O)(Cl)C(C)C>>C=C.CC(C)C(O)(O)Cl  69.6 ± 0.6  +19.5 ± 0.6
C=CO/C=C(/C)C=N>>C=C.CC(=C=N)C=O  70.3 ± 2.1  +13.3 ± 0.6
CCCC(C)CNCC>>C=C.CCCC(C)CN  74.8 ± 0.6  +21.1 ± 0.6
C=CC(C)(C)CC(N)(S)CC>>C=C.C=CC(C)(C)C[C-]([NH3+])S  80.1 ± 0.8  +74.3 ± 0.8
CCCC(O)CCO>>C=C.CC(O)CCO  95.4 ± 2.0  +25.7 ± 0.3